Isomers by computed energy, kJ/mol (electronic energies, gas phase; best shapes found)

| isomer | energy |
|---|---|
| BrCC1C=NCON1 | 0 |
| C/N=C\O/N=C/CBr | 35 ± 2 |
| [O-][NH+]1CN=CC1CBr | 66 ± 2 |
| C/N=C\ON/C=C\Br | 87 ± 2 |
| C=N[C@@H]1ON[C@@H]1CBr | 90 ± 2 |
| C=[N+]=CC(CBr)N[O-] | 186 ± 9 |